Computed activation energies (electronic energies, gas phase)

product, barrier (kJ/mol)

From S=C(NCl)NCCl
S/C(=N/Cl)NCCl	130 ± 2  ([1,3] hydrogen shift)
Cl.ClNC1=NCS1	160 ± 2  (loss of hydrogen chloride)
S/C(=N/CCl)NCl	178 ± 2  ([1,3] hydrogen shift)
C=NC(=S)NCl.Cl	189 ± 2  (loss of hydrogen chloride)
N=C(NCCl)SCl	199 ± 9  ([1,3] shift of a group)
N=C(NCl)SCCl	305 ± 2  ([1,3] shift of a group)